Isomers, calculated energies in kcal/mol (electronic energies, gas phase; best shapes found; machine-learned potential, ±0.6 kcal/mol)

C=C(C(C)O)N(C)P < CNCC(=P)C(C)O < C[C@H](O)[C@@]1(P)CN1C < [CH2-]/[N+](C)=C(\P)C(C)O
0, 3, 12, 32

O=C1CC=CN1 < O=C1CCC=N1 < Oc1ccc[nH]1 < OC1=NC=CC1 < N=C/C=C\C=O ≈ N/C=C\C=C=O < [O-]C1=CCC=[NH+]1
0, 5, 8, 12, 30, 30, 35

N[SiH](S)C(=S)S < S=[SiH]NC(S)S < [S-][SiH]1[NH2+]C1(S)S < S[SiH]1NC1(S)S
0, 12, 29, 38

COc1ccc(S(C)(=O)=O)s1 < COC1=CCC2(CS2(=O)=O)S1 < COC=C=CC(=S)S(C)(=O)=O < C=S(=O)(O)c1ccc(OC)s1 < COC(=S)C1C=C=S(C)(=O)O1
0, 37, 47, 48, 66

CC/C(=N\O)C(N)(C=S)CO < CC/C(NO)=[NH+]/C(=C/[S-])CO < CC[C@]1(NO)N[C@@]1(C=S)CO
0, 18, 20

CP1(F)=CCCOC1 < C[C@H]1OCP(C)[C@@H]1F < CP1COCCC1F < C=CC(F)P(C)CO < CPCOC/C=C/F
0, 2, 3, 17, 29